[1,5] hydrogen shift: 15 computed examples (gas phase, electronic energies; closed-shell steps only; from a machine-learned potential)

barrier in kcal/mol
C/N=C(N)\C=C(\C)O>>CN/C(N)=C\C(C)=O  21 ± 1
CC(=O)C1=CCC=C1S>>CC(=O)C1=C(S)C=CC1  26 ± 1
C=C/C(C)=C(\N)N(C)C>>C/C=C(/C)C(=N)N(C)C  28 ± 1
CC(=O)C1=CCC=C1S>>CC(=O)C1=C(S)CC=C1  29 ± 1
CC1=C(C(C)F)CC=C1>>CC1=CCC=C1C(C)F  31 ± 1
CSC1=CCC=C1O>>CSC1=C(O)CC=C1  32 ± 1
CC1=C(C(C)F)CC=C1>>CC1=CC=C[C@H]1[C@H](C)F  32 ± 1
CC#CC(C)(N)[O-]>>[CH2-]C#CC(C)(N)O  32 ± 1
CSB/N=C\C=C/F>>CSB=N/C=C\CF  36 ± 1
CC1(O)C=C(N)C([SiH3])=NC1>>CC1(O)C=NC([SiH3])=C(N)C1  41 ± 1
C=CCC#[N+]CO>>C=CC=C=NC[OH2+]  43 ± 1
CC1=NCCC=CC1=S>>CC1=C(S)C=CCC=N1  62 ± 2
C=C=N/C(=C(\C)S)C(C)S>>C=C/N=C(\C(C)=S)C(C)S  63 ± 1
CCCC#CN=C=CO>>CCCC=C=NC#CO  69 ± 1
CCOC1=C(O)CC(O)=C1>>CCOC1=CC(=O)CC1O  74 ± 1